Easiest reactions found, calculated (electronic energies, gas phase; machine-learned potential)

From C1CC2(CO1)OP2
- [PH-]/[O+]=C1/CCOC1: barrier 1.66 ± 0.09 eV, reaction energy +1.24 ± 0.02 eV  (ring opening)
- O=C1COCCP1: barrier 2.72 ± 0.09 eV, reaction energy -0.37 ± 0.02 eV
- C=C1CCOPO1: barrier 2.98 ± 0.09 eV, reaction energy -1.38 ± 0.02 eV
- C=CC1(CO)OP1: barrier 3.54 ± 0.02 eV, reaction energy +0.29 ± 0.02 eV